Easiest reactions found, calculated (gas phase, no zero-point energy; reactants and products apart; from a machine-learned potential)

From C/C=C\ON=C=C(NC)NC

| product | barrier (kJ/mol) | reaction energy (kJ/mol) |
|---|---|---|
| C/C=C\OC(C#N)(NC)NC | 31 ± 3 | -242 ± 3 |
| C=CC([O-])/N=C/C(NC)=[NH+]/C | 186 ± 3 | -61 ± 3 |
| C/C=C\ON=C=C([N-]C)[NH2+]C | 200 ± 3 | 126 ± 3 |
| C/C=C\ONC#CNC.C=N | 275 ± 3 | 172 ± 3 |

From CC[C@]1(O)CC[C@@]1(O)S

| product | barrier (kJ/mol) | reaction energy (kJ/mol) |
|---|---|---|
| CCC1(O)CCC1=S.O | 184 ± 3 | 53 ± 3 |
| CCC1(O)CCC1=O.S | 210 ± 3 | 49 ± 3 |
| CCC(O)(CC)C(O)=S | 246 ± 3 | -71 ± 3 |
| CCC(=O)C(O)(S)CC | 317 ± 3 | -58 ± 3 |
| C/C=C1\CCC1(O)S.O | 322 ± 3 | 73 ± 3 |

From O=C1CSC1=S.S=C1CCS1

| product | barrier (kJ/mol) | reaction energy (kJ/mol) |
|---|---|---|
| S=C1SC=C1OSC1CCS1 | 219 ± 3 | 108 ± 3 |

From C=CC1(C)NO1.O=CN=O

| product | barrier (kJ/mol) | reaction energy (kJ/mol) |
|---|---|---|
| CC1(CCON=C=O)NO1 | 132 ± 9 | -151 ± 9 |

From FCC1=NCCC1Cl

| product | barrier (kJ/mol) | reaction energy (kJ/mol) |
|---|---|---|
| Cl.FCC1=CCC=N1 | 208 ± 2 | 64 ± 2 |
| Cl.FCC1=NCC=C1 | 228 ± 2 | 57 ± 2 |
| FCC1=[NH+][CH-]CC1Cl | 305 ± 2 | 133 ± 2 |
| F/C=C1/NCCC1Cl | 310 ± 2 | 40 ± 2 |
| C=CC(Cl)(CF)N=C | 329 ± 2 | 99 ± 2 |
| C=C1N=CCC1Cl.F | 371 ± 3 | 43 ± 2 |
| C/C=N\C(=C\Cl)CF | 392 ± 2 | 87 ± 2 |
| C=N/C(CF)=C(\C)Cl | 408 ± 2 | 92 ± 2 |

From C=C[C@H]1[C@@H](CF)[C@]1(C)N(C)O

| product | barrier (kJ/mol) | reaction energy (kJ/mol) |
|---|---|---|
| C/C=C\C(C)(/C=C/F)N(C)O | 166 ± 3 | -13 ± 3 |
| C=C[C@H]1[C@@H](CF)[C@]1(C)N=C.O | 244 ± 3 | -84 ± 3 |